Calculated start, saddle point and product (electronic energies, gas phase; ±3 kJ/mol)

CN[C@@H](C)[C@@H](C)N → C=CC(C)NC.N (loss of ammonia)

Start (Å)
C 1.8 0.6 -1.6
N 0.5 0.6 -0.9
C 0.3 -0.4 0.1
C 1.1 -0.2 1.4
C -1.2 -0.6 0.4
C -1.8 0.7 1.0
N -2.0 -1.0 -0.7
H 2.6 0.7 -0.9
H 1.8 1.4 -2.3
H 1.8 -0.4 -2.1
H 0.4 1.5 -0.4
H 0.6 -1.4 -0.3
H 0.9 0.7 1.8
H 2.2 -0.2 1.2
H 0.9 -1.0 2.1
H -1.3 -1.4 1.2
H -2.9 0.5 1.3
H -1.3 1.0 1.9
H -1.8 1.5 0.3
H -1.7 -0.4 -1.5
H -1.7 -1.9 -1.0

Saddle point (Å), 288 kJ/mol above the start
C 1.6 0.7 -1.7
N 0.3 0.6 -0.9
C 0.4 -0.4 0.1
C 1.3 -0.2 1.3
C -1.1 -0.6 0.7
C -1.7 0.6 1.3
N -2.0 -0.8 -0.5
H 2.5 1.0 -1.1
H 1.5 1.4 -2.5
H 1.8 -0.3 -2.2
H 0.1 1.5 -0.5
H 0.7 -1.4 -0.4
H 1.1 0.8 1.7
H 2.4 -0.1 0.9
H 1.3 -1.0 2.0
H -1.1 -1.5 1.3
H -2.6 -0.0 0.0
H -2.0 0.5 2.4
H -1.2 1.6 1.2
H -1.6 -0.4 -1.4
H -2.3 -1.7 -0.7

Product (Å), 56 kJ/mol from the start
C 1.0 0.4 -1.8
N 0.1 0.6 -0.7
C 0.4 -0.1 0.5
C 1.7 0.3 1.2
C -0.8 -0.0 1.4
C -0.8 0.5 2.7
N -2.3 -1.4 -1.6
H 2.0 0.7 -1.5
H 0.7 0.9 -2.7
H 1.1 -0.7 -2.0
H -0.1 1.5 -0.5
H 0.5 -1.2 0.3
H 1.6 1.4 1.4
H 2.5 0.2 0.5
H 1.9 -0.3 2.1
H -1.7 -0.4 1.0
H -3.2 -1.0 -1.8
H -1.8 0.5 3.2
H 0.1 0.9 3.1
H -1.6 -0.6 -1.4
H -2.0 -1.9 -2.4

Bond lengths, start to saddle to product (Å; atoms in order): C5-N7 1.46, 1.55, 3.61; C6-H17 1.09, 1.70, 5.25; N7-H17 2.63, 1.15, 1.01


C=C[C@H]1BO[C@H](F)CC(=O)C1 → C=C1CC(F)OB/C=C\CO1 ([3,3] sigmatropic shift)

Start (Å)
C -1.5 1.7 1.0
C -0.4 1.8 0.3
C 0.8 1.0 0.4
B 0.8 -0.1 1.5
O 0.1 -1.3 1.4
C -0.7 -1.6 0.3
F -1.2 -2.9 0.6
C 0.1 -1.8 -1.0
C 0.3 -0.4 -1.6
O -0.3 -0.1 -2.6
C 1.3 0.5 -0.9
H -2.4 2.3 0.8
H -1.6 1.0 1.9
H -0.4 2.5 -0.6
H 1.6 1.7 0.8
H 1.4 -0.0 2.6
H -1.6 -1.0 0.2
H 1.0 -2.3 -0.8
H -0.6 -2.3 -1.7
H 1.5 1.3 -1.6
H 2.3 -0.1 -0.8

Saddle point (Å), 195 kJ/mol above the start
C -1.5 1.4 -0.1
C -0.3 2.0 0.2
C 0.8 1.3 0.8
B 0.8 0.0 1.7
O 0.1 -1.1 1.6
C -0.7 -1.7 0.6
F -0.9 -3.0 1.0
C -0.0 -1.7 -0.7
C 0.2 -0.3 -1.3
O -0.9 0.3 -1.6
C 1.4 0.2 -1.2
H -2.2 2.0 -0.6
H -1.8 0.6 0.5
H -0.0 3.0 -0.2
H 1.7 1.9 0.9
H 1.5 0.1 2.7
H -1.7 -1.3 0.6
H 0.9 -2.3 -0.6
H -0.7 -2.3 -1.4
H 1.6 1.2 -1.6
H 2.3 -0.4 -0.9

Product (Å), 87 kJ/mol from the start
C -1.3 1.1 -0.8
C -0.8 1.9 0.4
C 0.2 1.5 1.3
B 1.2 0.3 1.5
O 0.8 -1.0 1.5
C -0.4 -1.4 1.0
F -0.8 -2.6 1.5
C -0.3 -1.6 -0.6
C 0.4 -0.4 -1.2
O -0.3 0.6 -1.7
C 1.7 -0.4 -1.4
H -1.9 1.8 -1.4
H -2.0 0.3 -0.4
H -1.3 2.8 0.6
H 0.4 2.3 2.0
H 2.3 0.5 1.8
H -1.2 -0.7 1.2
H 0.4 -2.5 -0.7
H -1.2 -1.8 -1.0
H 2.2 0.5 -1.9
H 2.4 -1.2 -1.2

Changing bonds at start, saddle and product (Å; atoms numbered as listed): C3-C11 1.55, 2.31, 3.63; C1-O10 4.20, 1.91, 1.42